Computed reactant, transition state and product (gas phase, no zero-point energy; ±1.7 kJ/mol)

C=C1O[C@@]1(C)[C@@H](C)C(C)=O → C=C(O)/C(C)=C(\C)C(C)=O

22
reactant, positions in Å
C 1.801 -2.409 0.537
C 1.394 -1.427 -0.245
O 1.207 -1.172 -1.567
C 0.915 -0.115 -0.550
C 1.868 1.043 -0.592
C -0.550 0.230 -0.416
C -1.477 -0.975 -0.584
C -0.810 0.848 0.953
C -1.950 1.828 1.043
O -0.140 0.549 1.916
H 1.810 -2.251 1.602
H 2.116 -3.355 0.124
H 2.879 0.691 -0.774
H 1.846 1.566 0.364
H 1.583 1.740 -1.380
H -0.796 0.973 -1.181
H -1.337 -1.417 -1.567
H -2.519 -0.675 -0.482
H -1.256 -1.728 0.170
H -2.825 1.464 0.507
H -2.193 2.021 2.083
H -1.643 2.760 0.565

22
transition state, 208 kJ/mol above the reactant
C 1.742 -2.487 -0.700
C 1.139 -1.312 -0.942
O 0.674 -0.745 -2.030
C 0.889 -0.228 0.053
C 2.016 0.634 0.454
C -0.479 0.092 0.187
C -1.523 -1.015 0.266
C -0.882 1.389 0.843
C -1.968 2.182 0.168
O -0.350 1.765 1.864
H 2.049 -2.743 0.303
H 1.940 -3.176 -1.507
H 2.824 0.558 -0.268
H 2.370 0.207 1.401
H 1.731 1.660 0.661
H -0.246 0.125 -1.055
H -1.158 -1.910 -0.230
H -2.452 -0.708 -0.209
H -1.727 -1.245 1.311
H -2.788 1.545 -0.154
H -2.329 2.956 0.838
H -1.548 2.645 -0.728

22
product, -67 kJ/mol relative to the reactant
C 1.882 -2.335 -0.573
C 1.157 -1.272 -0.922
O 0.688 -1.163 -2.207
C 0.831 -0.146 -0.003
C 2.029 0.616 0.488
C -0.459 0.122 0.287
C -1.600 -0.727 -0.214
C -0.848 1.294 1.135
C -2.133 1.997 0.763
O -0.187 1.674 2.080
H 2.249 -2.426 0.435
H 2.098 -3.114 -1.288
H 2.690 0.835 -0.351
H 2.594 -0.014 1.177
H 1.762 1.526 1.011
H 0.237 -0.320 -2.290
H -1.239 -1.671 -0.616
H -2.178 -0.224 -0.991
H -2.289 -0.950 0.602
H -2.987 1.336 0.916
H -2.245 2.881 1.382
H -2.126 2.274 -0.292

Bond lengths, start to saddle to product (Å; atoms in order): O3–C4 1.50, 2.16, 2.43; C6–H16 1.09, 1.26, 2.71; O3–H16 2.96, 1.60, 0.96